Loss of ketene, calculated (gas phase, no zero-point energy; products apart; closed-shell steps only)

(barrier, reaction energy; kcal/mol)
C=C(O)O/C=C/C>>C=C=O.CCC=O  36.4 ± 0.3  +2.6 ± 0.3
C=C(O)O/C=C/C>>C/C=C/O.C=C=O  47.3 ± 0.3  +11.3 ± 0.3
C/C=C(/S)CC(C)=O>>C=C(S)CC.C=C=O  62.7 ± 0.6  +28.7 ± 0.6
C=CC(N)(Cl)C(C)=O>>C/C=C(\N)Cl.C=C=O  72.9 ± 0.6  +27.7 ± 0.6
C=C(O)C(=O)CCC>>C=C=O.CCCC=O  107.3 ± 0.3  +26.3 ± 0.3